Loss of methanol, calculated reaction energy (electronic energies, gas phase; products apart; closed-shell steps only)

reaction energy in kcal/mol
CCC(=C=NN)NOC>>CCC(=N)[C]N=N.CO  -16.1 ± 0.6
COC(C)(S)B1CCC=C1F>>CC(=S)B1CCC=C1F.CO  16.8 ± 0.8
COC(O)C(=C=O)N(C)C>>CN(C)C(=C=O)C=O.CO  9.5 ± 0.7
CC[C@@H](F)[C@@H](O)OC>>CCC(F)C=O.CO  16.9 ± 0.6
CC[C@@](C)(ON)[C@H](O)OC>>CCC(C)(C=O)ON.CO  14.9 ± 0.7
COC(=N)[C@@H](O)[C@H](C)S>>CO.C[C@@H]1SC(=N)[C@H]1O  21.6 ± 0.6
COC(C)(C=O)CCl>>C/C(C=O)=C\Cl.CO  11.9 ± 0.6
COC/C=C/P>>C=CC=P.CO  10.3 ± 0.4
CCCC(C)(N=S)OC>>C=C(CCC)N=S.CO  16.8 ± 2.1
CO[C@@](C)(CF)[C@@H](C)N>>C=C(CF)C(C)N.CO  18.8 ± 0.6
CCC(ON)N(C)OC>>CC/C(=N/C)ON.CO  -19.6 ± 0.6
CCC(CO)CN=O>>CC/C=C/N=O.CO  21.1 ± 0.6